[3+2] cycloaddition, calculated (gas phase, electronic energies; relative to separate molecules; from a machine-learned potential)

(barrier, reaction energy; eV)
- FC1=NC1Br.[O-]C12[N+]#S1=C2Br → [O-]C12N3[S+]1C2(Br)N1C(Br)C31F: 0.08 ± 0.09, -2.05 ± 0.09
- FC1=NC1Br.[O-]C12[N+]#S1=C2Br → [O-]C12N3N4C(Br)C4(F)C1(Br)[S+]32: 0.41 ± 0.09, -1.39 ± 0.09
- C=C(P)CO.NCC1=CN1N → NC[C@@]12CC(CO)=[PH2][C@@H]1N2N: 1.04 ± 0.03, -1.55 ± 0.03
- C#C/N=C/S.C=C=NCS → C=c1n(CS)c[c-]/[n+]1=C/S: 1.38 ± 0.03, -0.49 ± 0.03